Isomers by computed energy, kcal/mol (electronic energies, gas phase; best shapes found; ±0.6 kcal/mol)

N=CN/C(=C\N)CCl < N=CC(N)C(=N)CCl < N[C@H]1N/C(=C\Cl)[C@@H]1N < N[C@H]1N[C@]2(CCl)N[C@H]12
0.0, 5.8, 15.7, 33.9